Calculated reactions, lowest barriers found (gas phase, no zero-point energy; relative to separate molecules; products apart, ions in contact; closed-shell steps only; machine-learned potential)

Reactant: C/C(F)=C1\NO1.C=N[Si](C)(N)S
Product: C=[N+]([C@@](C)(F)C(=N)O)[Si@](C)(N)[S-]
Reaction energy: -88.4 ± 0.8 kcal/mol
Barrier: 6.9 ± 2.2 kcal/mol

---

Reactant: C=C1SCOC1N
Product: C=C1SC1N.C=O
Reaction energy: 36.9 ± 0.5 kcal/mol
Barrier: 43.9 ± 0.5 kcal/mol

Reactant: C=C1SCOC1N
Product: C=O.CC(=S)C=N
Reaction energy: 25.2 ± 0.5 kcal/mol
Barrier: 68.7 ± 0.5 kcal/mol

Reactant: C=C1SCOC1N
Product: C[C@@]12N[C@@H]1OCS2
Reaction energy: 15.1 ± 0.5 kcal/mol
Barrier: 69.5 ± 0.5 kcal/mol

Reactant: C=C1SCOC1N
Product: C=C(C=O)SCN
Reaction energy: 5.9 ± 0.5 kcal/mol
Barrier: 75.5 ± 0.5 kcal/mol

Reactant: C=C1SCOC1N
Product: NCC1=COCS1
Reaction energy: 6.7 ± 0.5 kcal/mol
Barrier: 76.3 ± 0.5 kcal/mol

---

Reactant: NP([O-])(O)(O)OC(=O)Cc1ccc(C(F)(F)F)cc1
Product: NP(=O)([O-])OC(=O)Cc1ccc(C(F)(F)F)cc1.O
Reaction energy: -36.3 ± 1.4 kcal/mol
Barrier: 6.4 ± 1.3 kcal/mol

---

Reactant: C[C@@H]1C[C@@H](S)O1.OC1OC12CC2
Product: C[C@@H]1C[C@@H](S)[O+]1C1([C@H]([O-])O)CC1
Reaction energy: 16.4 ± 0.9 kcal/mol
Barrier: 45.1 ± 0.8 kcal/mol

---

Reactant: CC1=CC(C)(C=O)CN1
Product: CC1=NC[C@]2(C)[C@H](O)[C@H]12
Reaction energy: 9.7 ± 0.6 kcal/mol
Barrier: 36.0 ± 0.6 kcal/mol

Reactant: CC1=CC(C)(C=O)CN1
Product: CC1=[NH+][CH-]C(C)(C=O)C1
Reaction energy: 33.0 ± 0.6 kcal/mol
Barrier: 62.3 ± 0.6 kcal/mol

Reactant: CC1=CC(C)(C=O)CN1
Product: C=O.CC1=CC(C)=NC1
Reaction energy: 18.5 ± 0.6 kcal/mol
Barrier: 63.2 ± 0.7 kcal/mol

Reactant: CC1=CC(C)(C=O)CN1
Product: C=[NH+]/C(C)=C\C(C)=C\[O-]
Reaction energy: 30.2 ± 0.6 kcal/mol
Barrier: 68.6 ± 2.1 kcal/mol

---

Reactant: C=C(CF)C(C)(C)SS
Product: CC1(C)S(=S)C1(C)CF
Reaction energy: 6.3 ± 0.6 kcal/mol
Barrier: 20.6 ± 0.6 kcal/mol

Reactant: C=C(CF)C(C)(C)SS
Product: C=C(CF)C(C)(C)[SH]=S
Reaction energy: 20.2 ± 0.6 kcal/mol
Barrier: 44.5 ± 0.6 kcal/mol

Reactant: C=C(CF)C(C)(C)SS
Product: CC1(C)CC1(CF)SS
Reaction energy: 6.5 ± 0.6 kcal/mol
Barrier: 67.1 ± 2.1 kcal/mol

Reactant: C=C(CF)C(C)(C)SS
Product: CC(C)(SS)C1(F)CC1
Reaction energy: 6.3 ± 0.6 kcal/mol
Barrier: 72.8 ± 2.1 kcal/mol

---

Reactant: C=N[C@@]1(ON)COBN2C[C@@H]21
Product: C/N=C1/COBN2CC12.N=O
Reaction energy: 29.9 ± 0.8 kcal/mol
Barrier: 53.6 ± 0.8 kcal/mol

---

Reactant: CN=C=C(C)/N=C(/C)NO
Product: C\N=C/C(C)=N\C(C)=N\O
Reaction energy: -14.7 ± 0.7 kcal/mol
Barrier: 23.1 ± 0.7 kcal/mol